Isomers, calculated energies in kcal/mol (gas phase, no zero-point energy; best shapes found; from a machine-learned potential, ±0.6 kcal/mol)

CC(=O)CO/N=C\N < CC(=O)CO/N=C/N < CC1=CONC(N)O1 < C/C(O)=C/ONC=N
0, 4, 12, 15